[3,3] sigmatropic shift, calculated barrier and reaction energy (electronic energies, gas phase; closed-shell steps only; machine-learned potential)

(barrier, reaction energy; kcal/mol)
- CC1=COCC(=N)CC1 → C=C1COC(C(=C)C)N1: 46.7 ± 0.6, +7.2 ± 0.6
- CC1=COCC(=N)CC1 → C=C1CCC(C)(C=O)N1: 40.0 ± 0.6, -11.3 ± 0.6
- C=CC(C)SC#CCCSC → C/C=C\CC(=C=S)CCSC: 23.4 ± 0.8, -12.8 ± 0.8
- C=CC=C=NC(C)N=C → C=CC(C#N)C/N=C/C: 17.9 ± 0.7, -28.7 ± 0.6
- C=C(O)[C@@H]1OC[C@@H]1C#CBr → O/C1=C/OCC=C=C(Br)C1: 26.8 ± 0.7, -14.9 ± 0.7
- C/C(P)=C(/F)OCC=N → C=CNC(C)(P)C(=O)F: 27.5 ± 0.6, -23.6 ± 0.6
- O/C(F)=C1/CC=NCC1 → C=N[C@@H]1CC(=C)[C@@]1(O)F: 61.2 ± 0.7, +21.6 ± 0.6
- C=C=C(C=C)NC=C → C=CC#CCCC=N: 36.9 ± 0.6, -6.7 ± 0.6
- C#CCOC(=C=C)N=O → C=C=CC(=C)C(=O)N=O: 21.9 ± 0.7, -38.1 ± 2.1
- N=C=CCC1=C[SiH2]CCN1 → C#CNC1[SiH2]CCNC1=C: 55.0 ± 0.7, +29.9 ± 0.7
- C=C1CC(OC)=CON1 → COC1(C=O)CC(=N)C1: 18.2 ± 0.6, -32.6 ± 0.6
- C=CSC(C)(N)N=C=O → C/C(N)=N\C(=O)CC=S: 25.0 ± 0.7, -6.0 ± 0.6